Calculated relative energies of isomers, kcal/mol (gas phase, electronic energies; best shapes found)

CC/C(CS)=C(\C)N < CCC(=S)CC(C)N < CC[C@@]1([C@@H](C)N)CS1 < C/C=C(\CS)C(C)N
0.0, 0.6 ± 0.6, 1.3 ± 0.6, 5.4 ± 0.6

C#CCC#CC=C < C1=C=CCC=CC=1 < C=CC#CC1C=C1 < CC=C=C=C1C=C1
0.0, 1.8 ± 0.3, 16.9 ± 0.3, 28.2 ± 0.3

CCOC(=O)C(C)F < CC(F)C(=O)CCO < C[C@@H](F)[C@]1(O)CCO1
0.0, 8.8 ± 0.6, 21.5 ± 0.6

C=C(C(C)=O)/C(C)=C\C < C=C/C(C)=C(\C)C(C)=O < C=CC(=C)/C(C)=C(/C)O < C=C=C(C)/C(C)=C(/C)O
0.0, 0.7 ± 0.4, 8.5 ± 0.4, 21.1 ± 0.4